Isomers, calculated energies in kJ/mol (electronic energies, gas phase; best shapes found; ±2 kJ/mol)

isomer,energy
CC(=S)/C(C)=C/C=C(/O)C=N,0
CC(=S)C(C)/C=C\C(=O)C=N,22
C=CC(C)(C(=O)C=N)C(C)=S,44
CC(=S)[C@@]1(C)C=C[C@@]1(O)C=N,89

isomer,energy
CO/C(=N/C(=O)SN)C(C)N,0
COC1=N[C@@](O)(SN)N[C@@H]1C,19
CO[C@@]1(/N=C(\O)SN)C[C@@H]1N,140

isomer,energy
CC1=C=CN(C)C(C=O)=C1,0
CN=C=CC(C)=C=CC=O,17
C#C/C(C)=C\C(C=O)=N\C,24
C/N=C1/CC(C)=C=CC1=O,25

isomer,energy
CC1(C)CC(C)(Cl)C1,0
C=C(CCl)C(C)(C)C,11
CC1(C)CC1(C)CCl,25

isomer,energy
CC1=NC(C)(C)C(=O)C1,0
CC1=NC(C)(C)C(O)=C1,27
C=C1CC(=O)C(C)(C)N1,35
CC(C)=N/C(C)=C\C=O,83

isomer,energy
B/C(C=C)=N/NC[SiH2]C(=O)O,0
BC(=C/C)/N=N/C[SiH2]C(=O)O,1
C/C=C1\BN1NC[SiH2]C(=O)O,22
B/C(=C/C[SiH2]C(=O)O)[N-][NH+]=C,54

isomer,energy
CBC1=CCC(O)=C1,0
C=C/C(BC)=C\C=O,65
CBC1=CC/C1=C/O,124
CB1CCC1=C=CO,148
C=CC(BC)=C=CO,150

isomer,energy
CB1CC(P)CN1C,0
CB1C(CP)CN1C,87
CBN(C)C/C=C/P,108
CBN(C)C/C=C\P,115
C[BH-]1C(CP)C=[N+]1C,187
C=BN(C)CCCP,198
C=NCC(BC)CP,239

isomer,energy
N=C1C=C(CF)CO1,0
FCC1=CC=NOC1,171
FC[C@@H]1[C@@H]2C=NO[C@@H]21,197
F/C=C1/C=CNOC1,201
FCC1=CONC=C1,212
C=C(/C=C\N=O)CF,266
FCC1=C[C]NOC1,317

isomer,energy
CC1=NC(C)(CS)N=C1,0
C/C(CS)=N/C(C)C#N,48
CC1=NC(C)[C]NSC1,251